Isomers, calculated energies in kJ/mol (electronic energies, gas phase; best shapes found; ±2 kJ/mol)

isomer,energy
CO/C(=C\S)C(=O)F,0
COC1(C(=O)F)CS1,10
CO/C(=C/S)C(=O)F,14
CO[C@@H]1C(=O)S[C@H]1F,29
COC(C=S)C(=O)F,40
COC1=CSOC1F,101

isomer,energy
CCCN(C=S)CC,0
CC/N=C/C(S)CC,37
CCNC(C=S)CC,68
CC[C@@H]1[C@@H](S)N1CC,105

isomer,energy
CCC1=CCNCO1,0
C=NCC(=O)CCC,16
CC/C=C1/CNCO1,23
C=NC/C(O)=C/CC,51

isomer,energy
CC1=CCC(N)(Cl)CO1,0
C/C=C1\CC(N)(Cl)CO1,29
CC#CCC(N)(Cl)CO,110

isomer,energy
C[C@@H]1C=C[C@@H](/C(O)=C/CN)O1,0
CC1=C[C@@H]2[C@H](O1)[C@]2(O)CCN,29
C=C/C=C\C(O)/C(O)=C/CN,41

isomer,energy
CC1NC=CC=C1N,0
CC1NCC=CC1=N,11
C[C@@H]1N=CC=C[C@H]1N,21
CC1=C(N)C=CCN1,21
C[C@@H]1N=CC=C[C@@H]1N,22
CC1C=CC(N)=CN1,24
C=C/C(N)=C\C=C/N,57
N[C@@]12C=CCN[C@@H]1C2,93
C[C-]1[NH+]=CCC=C1N,107

isomer,energy
CC(C)[C@@H]1CS[C@H]1C,0
CCC(C=S)C(C)C,18
C=CC(CS)C(C)C,28

isomer,energy
CC(C)N1CC(=O)SC1C,0
C[C@@H]1CC(=O)S[C@@H](C)N1C,7
C[C@@H]1C[C@]2(O)CN1[C@H](C)S2,26
C[C@H](S)N1CC(=O)C[C@H]1C,34
C=CC[C@]1(O)CN[C@H](C)S1,55
C=CS[C@@]1(O)CN[C@H](C)C1,76

isomer,energy
C=C1CNC(C)(C)C1F,0
C=C1CNC1(F)C(C)C,66
C[C@@H]1C[C@]2(C)CN[C@]12F,69
CC(C)[C@@]1(F)N2C[C@]21C,126

isomer,energy
C[C@@]1(N)C[C@@H](F)[Si@@H](O)OO1,0
C[C@@]1(N)C[C@@H](F)[SiH2]OOO1,424
C=C(N)CC(F)[SiH2]OOO,492